Calculated reactions (electronic energies, gas phase; closed-shell steps only; machine-learned potential, ±1.1 kcal/mol)

reactant: [O-][N+:2]([c:1]1ccc(C[OH+][B-](F)(F)F)cc1)=[O:3]
product: O=[N:2][O:3][c:1]1ccc(C[OH+][B-](F)(F)F)cc1
bonds: broken C1–N2; formed C1–O3
reaction energy: 0.2 kcal/mol
barrier: 64.0 kcal/mol